Easiest reactions found, calculated (gas phase, no zero-point energy; products apart)

CSC1CC(=O)N1
  C=CSC.N=C=O   barrier 42.6 ± 0.5 kcal/mol, energy change 9.3 ± 0.5 kcal/mol  (retro-[2+2] cycloaddition)
  C=C=O.CSC=N   barrier 47.5 ± 0.5 kcal/mol, energy change 29.6 ± 0.5 kcal/mol  (retro-[2+2] cycloaddition)
  C=C([O-])/[NH+]=C/SC   barrier 47.5 ± 0.5 kcal/mol, energy change 30.6 ± 0.5 kcal/mol  (ring opening)
  CS.O=C1CC=N1   barrier 63.2 ± 0.5 kcal/mol, energy change 35.1 ± 0.5 kcal/mol  (loss of methanethiol)
  CSC1CC(O)=N1   barrier 63.7 ± 0.5 kcal/mol, energy change 15.2 ± 0.5 kcal/mol  ([1,3] hydrogen shift)
  CSC(N)C=C=O   barrier 82.2 ± 0.5 kcal/mol, energy change 15.7 ± 0.5 kcal/mol
  NC1CC(=O)CS1   barrier 87.8 ± 0.5 kcal/mol, energy change -8.0 ± 0.5 kcal/mol
  CSC1C=C(O)N1   barrier 89.7 ± 0.5 kcal/mol, energy change 31.1 ± 0.5 kcal/mol  ([1,3] hydrogen shift)
  CSC(C)N=C=O   barrier 96.5 ± 0.5 kcal/mol, energy change -8.3 ± 0.5 kcal/mol
  CSC1CN1C=O   barrier 97.1 ± 0.5 kcal/mol, energy change 23.1 ± 0.5 kcal/mol

CC(Cl)SCSSOCN
  C=N.CC(Cl)SCSSO   barrier 41.5 ± 0.7 kcal/mol, energy change 21.1 ± 0.7 kcal/mol
  C=CSCSSOCN.Cl   barrier 48.3 ± 0.7 kcal/mol, energy change 20.9 ± 0.7 kcal/mol  (loss of hydrogen chloride)
  C=O.CC(Cl)SCSSN   barrier 64.2 ± 0.7 kcal/mol, energy change 16.1 ± 0.7 kcal/mol  (loss of formaldehyde)
  C=CCl.NCOSSCS   barrier 75.1 ± 2.1 kcal/mol, energy change 30.9 ± 0.7 kcal/mol
  CC(Cl)SC=S.NCOS   barrier 77.8 ± 0.7 kcal/mol, energy change 29.8 ± 0.7 kcal/mol